Computed reactions, easiest found (electronic energies, gas phase; relative to separate molecules; products apart, ions in contact; closed-shell steps only)

reaction, barrier, reaction energy (kJ/mol)
C/C=C/CCCl.CNC(=O)CCl -> C/N=C(/CCl)OC(C)CCCCl | 223 ± 4 | 15 ± 4
C/C=C/CCCl.CNC(=O)CCl -> CCC(CCCl)O/C(CCl)=N\C | 233 ± 4 | 23 ± 4
FC1=C(OCCl)CNC1 -> FC1C=C(OCCl)CN1 | 305 ± 3 | -59 ± 3
FC1=C(OCCl)CNC1 -> C=NC/C(=C/F)OCCl | 351 ± 3 | 58 ± 3
FC1=C(OCCl)CNC1 -> ClCOC1=C=CNC1.F | 451 ± 3 | 164 ± 3
C[C@H]1N=C1[C@@]1(F)CO1 -> C[C@@H](C#N)[C@@]1(F)CO1 | 214 ± 9 | -182 ± 2
C[C@H]1N=C1[C@@]1(F)CO1 -> CC1N=C1C(=O)CF | 255 ± 3 | -72 ± 2
C[C@H]1N=C1[C@@]1(F)CO1 -> CC1N=C1CC(=O)F | 262 ± 9 | -165 ± 2
C[C@H]1N=C1[C@@]1(F)CO1 -> CC1=NC/1=C(\F)CO | 321 ± 9 | -6 ± 2
C#CCCl.C/C=N/CN=N -> C=C(CCl)N/N=C/N=C/C | 138 ± 3 | -209 ± 3
CNC(C)(Cl)C(=N)N -> C/N=C(/C)C(=N)N.Cl | 61 ± 2 | 75 ± 2
CNC(C)(Cl)C(=N)N -> C=C(NC)C(=N)N.Cl | 94 ± 2 | 68 ± 2
CNC(C)(Cl)C(=N)N -> C/[NH+]=C(\C)C(=N)N.[Cl-] | 102 ± 2 | 1 ± 2
CNC(C)(Cl)C(=N)N -> CNC(C)(Cl)C#N.N | 276 ± 2 | 72 ± 2
CNC(C)(Cl)C(=N)N -> C[C]NC.Cl.N=C=N | 285 ± 2 | 302 ± 2
CNOCOC1=CCC1 -> C=CC(=C)OCONC | 162 ± 3 | -31 ± 3
CNOCOC1=CCC1 -> C=N.OCOC1=CCC1 | 242 ± 3 | -66 ± 3